Isomers by computed energy, kcal/mol (gas phase, no zero-point energy; best shapes found; machine-learned potential, ±0.6 kcal/mol)

CCC/C(C)=C1\C=CC=[S+]1 < CCC(CC)=C1C=CC=[S+]1 < CC[C@]1(C)C[C@]12C=CC=[S+]2 < CCC[C+](C)[C@]12C=C[C@@H]1S2
0.0, 0.9, 12.1, 69.3

---

CCNC(O)=C=N < CCN[C]/C=N\O < CC[NH+]=C=CN[O-] < CCNC#CNO < CC/N=C\[C]NO < C/C=[NH+]/[C-]=C/NO
0.0, 40.0, 43.1, 46.0, 46.7, 64.4

---

C=CSC(=N)F < N=C1SC1CF < C=CC(=N)SF < C=C=C(N)SF < FSC1=CCN1
0.0, 7.9, 16.4, 33.4, 36.4

---

C[C@H]1CCCC[C@@]12CS2 < CC1=C(CS)CCCC1 < C=CCC(CS)C(=C)C
0.0, 2.9, 27.9

---

CCC(O)(CC)C[SiH3] < CCC(C)(CO)C[SiH3] < CCC([SiH3])(CC)CO
0.0, 3.7, 8.2

---

C[C@H](O)[C@H](F)C(=O)S < C[C@H](O)[C@H](F)C(O)=S < C[C@@H]1O[C@@](O)(S)[C@H]1F
0.0, 3.8, 18.2

---

ClCC1CC=C2C=CC=C21 < ClCC1C=CC2=C1CC=C2 < ClCC1=CC=C2C=CCC21 < ClC[C@H]1C=CC2=CC=C[C@@H]21 < ClCC1=CC=C2CC=CC12 < ClC[C@H]1C=C[C@@H]2C=CC=C21 < ClC/C=C/C=C1C=CC=C1
0.0, 3.8, 4.5, 5.9, 8.4, 9.8, 10.2

---

CC1=C(Cl)[C@](C)(F)[C@@]1(C)F < C/C(F)=C(C)/C(Cl)=C(/C)F < C=C(F)/C(Cl)=C(\C)C(C)F < C=C(F)/C(C)=C(\Cl)C(C)F < CC(F)=C=C(C)C(C)(F)Cl
0.0, 3.9, 6.7, 9.8, 15.3

---

N[C@H]1CC(=O)[C@](O)(S)C1 < CC1(N)CC(O)=C(S)O1 < C=C(N)CC(O)C(O)=S < C=C(N)CC(=O)C(O)S < C=C(N)C/C(O)=C(\O)S < N[C@]12C[C@@]1(O)[C@](O)(S)C2 < C=C(N)C/C(O)=C(\[OH2+])[S-]
0.0, 11.2, 11.3, 13.0, 22.0, 40.3, 52.1

---

CC1NCCC1=O < C=NC(C)C(C)=O < C=C1OCNC1C < C=NC(C)C(=C)O < C[C@H]1N2CC[C@]12O
0.0, 12.7, 14.8, 22.5, 39.6